Calculated reaction path (gas phase, electronic energies; from a machine-learned potential, ±3 kJ/mol)

CC(C)(C)C=C=N[SiH2]F → CC(C)(C)C(C#N)[SiH2]F ([1,3] shift of a group)

Start (Å)
C 0.27 -1.07 1.84
C 0.13 -1.07 0.32
C 1.42 -0.56 -0.31
C -0.16 -2.49 -0.17
C -1.04 -0.18 -0.06
C -0.93 0.91 -0.78
N -0.82 1.90 -1.49
Si -0.53 3.55 -1.16
F -0.30 3.82 0.39
H -0.66 -1.39 2.32
H 0.50 -0.07 2.20
H 1.06 -1.75 2.15
H 1.67 0.44 0.06
H 1.34 -0.51 -1.40
H 2.24 -1.23 -0.06
H -0.24 -2.52 -1.25
H 0.65 -3.16 0.13
H -1.09 -2.87 0.26
H -2.03 -0.43 0.29
H 0.69 3.95 -1.87
H -1.71 4.31 -1.58

Saddle point (Å), 154 kJ/mol above the start
C 0.23 -0.45 1.81
C 0.17 -0.71 0.31
C 1.48 -0.29 -0.35
C -0.06 -2.20 0.06
C -1.01 0.06 -0.27
C -1.06 0.49 -1.56
N -1.05 1.24 -2.51
Si -0.63 2.38 -0.94
F -0.16 2.56 0.59
H -0.70 -0.75 2.29
H 0.39 0.61 2.01
H 1.04 -1.02 2.25
H 1.71 0.76 -0.13
H 1.45 -0.42 -1.43
H 2.30 -0.89 0.04
H -0.09 -2.42 -1.01
H 0.74 -2.79 0.51
H -1.00 -2.53 0.50
H -1.96 -0.02 0.23
H 0.57 2.90 -1.60
H -1.91 3.07 -0.97

Product (Å), -33 kJ/mol from the start
C 0.30 -0.42 1.72
C 0.23 -0.55 0.20
C 1.57 -0.18 -0.42
C -0.11 -2.00 -0.15
C -0.90 0.38 -0.33
C -1.17 0.16 -1.74
N -1.34 0.06 -2.89
Si -0.66 2.26 -0.23
F -0.26 2.68 1.25
H -0.65 -0.70 2.18
H 0.55 0.59 2.03
H 1.07 -1.09 2.11
H 1.89 0.83 -0.13
H 1.53 -0.22 -1.51
H 2.34 -0.88 -0.09
H -0.15 -2.14 -1.23
H 0.64 -2.67 0.26
H -1.08 -2.28 0.26
H -1.82 0.15 0.22
H 0.42 2.69 -1.13
H -1.93 2.89 -0.57

Bond lengths, start to saddle to product (Å; atoms in order): N7–Si8 1.71, 1.99, 3.51; C5–Si8 3.92, 2.44, 1.89


CCC(C)N1NC=C1O → CCC(C)/N=C(\O)C=N (ring opening)

Start (Å)
C 0.14 -0.51 2.73
C -0.05 0.42 1.53
C 0.60 -0.12 0.26
C 0.02 -1.45 -0.20
N 0.51 0.93 -0.77
N 1.22 0.56 -2.03
C -0.03 0.81 -2.73
C -0.66 1.01 -1.56
O -1.89 1.18 -1.04
H -0.25 -0.05 3.63
H -0.38 -1.46 2.58
H 1.20 -0.73 2.89
H -1.11 0.58 1.35
H 0.39 1.39 1.75
H 1.67 -0.23 0.44
H -1.07 -1.40 -0.23
H 0.31 -2.25 0.48
H 0.39 -1.69 -1.19
H 1.89 1.31 -2.19
H -0.21 0.86 -3.79
H -2.53 1.15 -1.76

Saddle point (Å), 96 kJ/mol above the start
C 0.03 -0.37 2.83
C -0.12 0.48 1.57
C 0.55 -0.15 0.35
C -0.04 -1.49 -0.06
N 0.57 0.84 -0.73
N 1.36 0.52 -2.48
C 0.09 0.98 -2.82
C -0.50 0.91 -1.59
O -1.77 0.86 -1.14
H -0.40 0.13 3.69
H -0.47 -1.33 2.72
H 1.08 -0.57 3.04
H -1.18 0.64 1.35
H 0.32 1.46 1.74
H 1.61 -0.29 0.59
H -1.13 -1.43 -0.14
H 0.20 -2.26 0.68
H 0.37 -1.80 -1.02
H 2.08 1.16 -2.84
H -0.19 1.46 -3.74
H -2.34 0.54 -1.85

Product (Å), -163 kJ/mol from the start
C -0.35 -0.11 2.90
C -0.21 0.48 1.50
C 0.62 -0.40 0.57
C 0.01 -1.77 0.32
N 0.94 0.29 -0.68
N 1.49 1.04 -3.41
C 0.39 1.27 -2.80
C 0.06 0.59 -1.52
O -1.29 0.37 -1.35
H -0.87 0.58 3.56
H -0.92 -1.04 2.88
H 0.62 -0.33 3.33
H -1.20 0.64 1.06
H 0.28 1.46 1.56
H 1.59 -0.56 1.06
H -1.02 -1.69 -0.03
H 0.01 -2.36 1.24
H 0.59 -2.31 -0.43
H 1.54 1.60 -4.26
H -0.37 1.95 -3.18
H -1.76 0.60 -2.16

Bond lengths, start to saddle to product (Å; atoms in order): N5–N6 1.49, 1.95, 2.88